Calculated reaction energies (electronic energies, gas phase; ±0.02 eV)

C[SiH2]BC(=O)C(C)N

| product | reaction energy (eV) | kind |
|---|---|---|
| C[SiH2][BH-](C#[O+])C(C)N | -0.84 | [1,2] shift of a group |
| C[SiH2]B1O[C@H]1[C@@H](C)N | -0.83 |  |
| C[SiH2]B/C(O)=C(/C)N | -0.33 | [1,3] hydrogen shift |